Calculated barriers (gas phase, no zero-point energy; closed-shell steps only; ±0.7 kcal/mol)

{
  "reactant": "O/C(=C\\[SiH3])COC(F)(F)F",
  "reactions_kcal_mol": [
    {
      "product": "C#CCOC(F)(F)F.O[SiH3]",
      "barrier": 54.1
    },
    {
      "product": "O=C(C[SiH3])COC(F)(F)F",
      "barrier": 55.0,
      "type": "[1,3] hydrogen shift"
    },
    {
      "product": "C=C(O)C=[SiH2].OC(F)(F)F",
      "barrier": 74.9
    },
    {
      "product": "FC(F)(F)OC=C=C[SiH3].O",
      "barrier": 85.3,
      "type": "loss of water"
    },
    {
      "product": "FC(F)(F)OCC1=C[SiH2]1.O",
      "barrier": 92.4,
      "type": "loss of water"
    }
  ]
}


{
  "reactant": "OCC/C=C(\\O)Cc1ccccc1",
  "reactions_kcal_mol": [
    {
      "product": "O=C1CC2=CC=CC[C@H]2[C@H]1CCO",
      "barrier": 87.5
    }
  ]
}